Lowest calculated barriers found (electronic energies, gas phase; products apart; closed-shell steps only; from a machine-learned potential, ±0.03 eV)

Reactions of CCC(=O)/C(=C/F)CBr

| product | barrier (eV) | reaction energy (eV) | kind |
|---|---|---|---|
| C/C=C(O)\C(=C\F)CBr | 2.96 | 0.52 | [1,3] hydrogen shift |
| C/C=C(O)/C(=C/F)CBr | 3.10 | 0.42 | [1,3] hydrogen shift |
| C=C.O=C=C(CF)CBr | 3.25 | 1.47 | loss of ethylene |
| O=C1CC[C@H](F)[C@H]1CBr | 4.13 | -0.65 |  |

Reactions of C[C@H](CS)C[C@@H]1C=N1

| product | barrier (eV) | reaction energy (eV) | kind |
|---|---|---|---|
| C[C@@H]1CS[C@@H]2N[C@@H]2C1 | 1.94 | -1.09 |  |